Calculated reactions, lowest barriers found (electronic energies, gas phase; products apart; machine-learned potential)

CNNC(C)(O)N=O
→ C/[NH+]=N/C(C)(O)N[O-]: activation energy 38.2 ± 0.6 kcal/mol; ΔE 21.5 ± 2.1 kcal/mol
→ CN/N=C(/C)N=O.O: activation energy 63.9 ± 0.6 kcal/mol; ΔE 6.3 ± 0.6 kcal/mol
→ CC(=O)N=O.CNN: activation energy 78.8 ± 2.1 kcal/mol; ΔE 20.4 ± 2.1 kcal/mol